Calculated reaction energies (gas phase, no zero-point energy; reactants and products apart; from a machine-learned potential, ±0.9 kcal/mol)

# CBCSN.Fn1oonc(Cl)o1

| product | reaction energy (kcal/mol) | kind |
|---|---|---|
| C[BH-]1C[S+](N)N(C(=O)Cl)O1.O=NF | -124 |  |